Lowest calculated barriers found (gas phase, no zero-point energy; reactants and products apart; closed-shell steps only; machine-learned potential)

reaction, barrier, reaction energy (kJ/mol)
NCC1(N)CC1.O=NC1=C(F)SN1 -> N[C@H](C1(N)CC1)[C@@]1(F)SN/C1=N/O | 131 ± 9 | -162 ± 4
BOC(C)(O)C(C)C -> BO.CC(=O)C(C)C | 181 ± 2 | 30 ± 2
BOC(C)(O)C(C)C -> BO.C=C(O)C(C)C | 233 ± 2 | 77 ± 2
BOC(C)(O)C(C)C -> BO.CC(C)=C(C)O | 238 ± 2 | 76 ± 2
BOC(C)(O)C(C)C -> BOC(=C)C(C)C.O | 301 ± 2 | 84 ± 2
BOC(C)(O)C(C)C -> BOC(C)=C(C)C.O | 325 ± 2 | 79 ± 2
BOC(C)(O)C(C)C -> BOC(=O)C(C)C.C | 354 ± 2 | 15 ± 2
BOC(C)(O)C(C)C -> BOC(C)=O.CCC | 366 ± 2 | 25 ± 2
NC[C@H]1[C@H]2[C@@H](C(=O)O)N21 -> NC/C=C\N=C\C(=O)O | 140 ± 3 | -133 ± 3
NC[C@H]1[C@H]2[C@@H](C(=O)O)N21 -> NCC1[C-]2C(C(=O)O)[NH+]21 | 244 ± 3 | 137 ± 3
NC[C@H]1[C@H]2[C@@H](C(=O)O)N21 -> O=C(O)NC[C@H]1[C@H]2CN12 | 304 ± 3 | -61 ± 3
CCSCS[SiH3] -> C=S.CCS[SiH3] | 152 ± 2 | 113 ± 2
CCSCS[SiH3] -> CC=S.CS[SiH3] | 299 ± 9 | 91 ± 2
CCSCS[SiH3] -> CC1[SiH2]SCS1.[H][H] | 317 ± 2 | 42 ± 2
CCSCS[SiH3] -> CCSC=S.[SiH4] | 317 ± 2 | 161 ± 2
CN1NCC1=O.NC(O)C=S -> CNNCC(=O)OC(N)C=S | 124 ± 3 | -73 ± 3
CN1NCC1=O.NC(O)C=S -> CNNCC(=O)NC(O)C=S | 168 ± 3 | -95 ± 3
COC1(C)OCCN=C1C -> C=O.CC1=C(C)OCCN1 | 241 ± 3 | 84 ± 3
COC1(C)OCCN=C1C -> CC1=C(C)OCC=N1.CO | 262 ± 3 | 84 ± 3
COC1(C)OCCN=C1C -> C=C1OCCN=C1C.CO | 278 ± 3 | 83 ± 3
COC1(C)OCCN=C1C -> C=C(OC)/C(C)=N\CCO | 287 ± 3 | 85 ± 3
COC1(C)OCCN=C1C -> C.COC1=C(C)N=CCO1 | 326 ± 3 | 92 ± 3
COC1(C)OCCN=C1C -> C=C/N=C(/C)C(C)(O)OC | 327 ± 3 | 55 ± 3
COC1(C)OCCN=C1C -> CO/C(C)=C(\C)NCC=O | 350 ± 3 | 68 ± 3
CC(=O)C#CN=S -> CC(=C=O)C#[N+][S-] | 102 ± 9 | -128 ± 9
CC(=O)C#CN=S -> CC(=O)C(=S)C#N | 213 ± 9 | -232 ± 9
CC(=O)C#CN=S -> O=C1CC1=C=NS | 238 ± 9 | 21 ± 9
CC(=O)C#CN=S -> C=C(O)C#CN=S | 279 ± 9 | 34 ± 9
NN1C/C1=C\O.O=C/C=C1\CS1 -> NN1C[C@]1(C=O)[C@@]1(CC=O)CS1 | 88 ± 4 | -205 ± 4
NN1C/C1=C\O.O=C/C=C1\CS1 -> NN1C[C@]1(C=O)[C@@H](C=O)[C@@H]1CS1 | 128 ± 4 | -209 ± 4